Calculated reaction energies (electronic energies, gas phase; products apart; ±0.6 kcal/mol)

C=C([C@@H](C)O)[C@H](F)CO
  C/C(=C\F)C(C)O.C=O   ΔE = 18.4 kcal/mol
  C/C(=C/F)C(C)O.C=O   ΔE = 20.3 kcal/mol
  C=C(/C=C/O)C(C)O.F   ΔE = 7.2 kcal/mol
  C[C@H]1O[C@@]1(C)[C@H](F)CO   ΔE = 8.2 kcal/mol
  C[C@H]1O[C@]1(C)[C@H](F)CO   ΔE = 5.9 kcal/mol
  C[C@@H](O)[C@H]1COC[C@H]1F   ΔE = -8.8 kcal/mol
  C=CC(=C)C(F)CO.O   ΔE = 10.5 kcal/mol
  C=CC(F)CO.CC=O   ΔE = 14.2 kcal/mol

* * *

C[C@H]1N[C@@H]1N=C=O
  CC1C=NC(=O)N1   ΔE = -27.1 kcal/mol
  CC(=N)/C=N\C=O   ΔE = 1.7 kcal/mol
  CC1NC=NC1=O   ΔE = -24.7 kcal/mol
  CC1C=N1.N=C=O   ΔE = 26.4 kcal/mol
  CC/N=C/N=C=O   ΔE = -12.6 kcal/mol
  C=CC(N)N=C=O   ΔE = -9.9 kcal/mol

* * *

CO/C=C/CC(C=N)C(C)=O
  C=CC(OC)O/C(C)=C/C=N   ΔE = 15.7 kcal/mol
  C=C1O[C@H](COC)C[C@@H]1C=N   ΔE = 2.8 kcal/mol
  CO/C=C/C/C(C=N)=C(/C)O   ΔE = 6.8 kcal/mol
  C=C=O.CO/C=C/C/C=C/N   ΔE = 29.2 kcal/mol
  CO[C@H]1C=C[C@@H](C(C)=O)[C@H]1N   ΔE = -12.2 kcal/mol
  C=C=COC.CC(=O)/C=C/N   ΔE = 32.6 kcal/mol
  COC[C@H]1C[C@H](C(C)=O)C=N1   ΔE = -13.8 kcal/mol

* * *

N[C@]1(O)O[C@H]2CN2O1
  NC(=O)OC1CN1O   ΔE = -15.7 kcal/mol
  N.O=C1OC2CN2O1   ΔE = -2.6 kcal/mol
  N=C(O)OC1CN1O   ΔE = 3.3 kcal/mol
  N=C1OC2CN2O1.O   ΔE = 11.3 kcal/mol
  NC1(O)O[C]CNO1   ΔE = 33.3 kcal/mol
  NC(O)(O)OC1C=N1   ΔE = -19.5 kcal/mol

* * *

C/C=C1/[C@H](O)CC(=O)[C@@]1(O)S
  C/C=C1\C(=O)C(=O)CC1O.S   ΔE = 14.4 kcal/mol
  C=CC1=C(O)C(=O)CC1O.S   ΔE = 7.7 kcal/mol
  C/C=C1/C=CC(=O)C1(O)S.O   ΔE = 4.4 kcal/mol
  C/C=C\C(O)(S)C(=O)CC=O   ΔE = 14.8 kcal/mol
  C/C=C(/C=O)C(O)(S)C(C)=O   ΔE = 6.7 kcal/mol

* * *

C/C=C1\CCC(=O)C(N)=N1
  C/C=C1\CCC(=O)C(=N)N1   ΔE = 3.9 kcal/mol
  C=CC(=C\C)/N=C(/N)C=O   ΔE = 27.4 kcal/mol